Loss of ammonia, calculated (gas phase, electronic energies; products apart, ions in contact; closed-shell steps only; machine-learned potential)

(barrier, reaction energy; eV)
CNC(N)C(C)(C)ON → C/N=C\C(C)(C)ON.N: 2.79 ± 0.03, 0.73 ± 0.03
CCC#CC(C)(N)N → CCC#CC(C)=N.N: 2.47 ± 0.02, 0.38 ± 0.02
N#CC(N)O → N.N#CC=O: 1.81 ± 0.02, 0.67 ± 0.02
CC(C)C(C)(N)CS → C/C(=C/S)C(C)C.N: 2.82 ± 0.02, 0.62 ± 0.02
NC1=C(F)C(N)OC1 → N.N=C1COC=C1F: 3.14 ± 0.03, 0.74 ± 0.02
CC(N)(C#CO)CN → C=C(C#CO)CN.N: 3.30 ± 0.02, 0.72 ± 0.02
CC(O)C[NH3+] → CC(C)=[OH+].N: 2.73 ± 0.02, 0.76 ± 0.02
CSC[C@@H]1N[C@@H](N)O[C@@]1(C)N → CSC[C@@H]1N=CO[C@@]1(C)N.N: 2.43 ± 0.03, 0.32 ± 0.03
CO[C@@](C)(CO)[C@H](F)CCN → C=C[C@@H](F)[C@](C)(CO)OC.N: 3.00 ± 0.03, 0.67 ± 0.03
NC1=C(F)C(N)OC1 → N.Nc1cocc1F: 2.78 ± 0.03, 0.36 ± 0.03